Calculated reactions, lowest barriers found (gas phase, electronic energies; products apart; from a machine-learned potential, ±0.03 eV)

product, barrier, reaction energy (eV)

Start: CCCC#CC(C)(Cl)OC
C=C(C#CCCC)OC.Cl	1.49	+0.73
CCC=C=C=C(C)OC.Cl	1.59	+0.94
C=O.CCCC=C=C(C)Cl	2.30	+0.63
CCCC1COC(C)=C1Cl	2.84	-1.38
CCCC#CC(C)=O.CCl	3.05	+0.12
C=C(Cl)C#CCCC.CO	3.26	+0.88
CCC=C=C=C(C)Cl.CO	3.27	+1.16